Calculated reaction energies (electronic energies, gas phase; reactants and products apart; closed-shell steps only; ±0.6 kcal/mol)

Reactions of C=C1BC1O.S=C1C=CC1
  O[C@H]1B[C@@]12CSC1=C[C@@H]2C1   reaction energy -3.6 kcal/mol  ([4+2] cycloaddition)

Reactions of CC(C#N)COC(F)(F)F
  C=C(C)C#N.OC(F)(F)F   reaction energy 11.8 kcal/mol
  CC(C#N)CF.O=C(F)F   reaction energy 11.5 kcal/mol
  CCC(C#N)OC(F)(F)F   reaction energy 3.9 kcal/mol
  CC(=C=N)COC(F)(F)F   reaction energy 25.0 kcal/mol
  N=C1CC1COC(F)(F)F   reaction energy 38.4 kcal/mol

Reactions of C1C[C@H]2C[C@H]2N1
  CC1=CNCC1   reaction energy -12.4 kcal/mol
  C=C1CCCN1   reaction energy -13.8 kcal/mol
  [CH-]1[C@H]2[NH2+]CC[C@@H]12   reaction energy 66.3 kcal/mol  (hydrogen shift)
  CC1C=NCC1   reaction energy -17.3 kcal/mol
  CC1C=CCN1   reaction energy -8.3 kcal/mol
  [CH-]1C[NH2+][C@@H]2C[C@H]12   reaction energy 75.0 kcal/mol  (hydrogen shift)
  C1=NCCCC1   reaction energy -17.0 kcal/mol

Reactions of BO.CCO[N+](=O)[O-]
  CCOBO.O=[NH+][O-]   reaction energy -64.1 kcal/mol
  BO[N+](=O)[O-].CCO   reaction energy 11.6 kcal/mol
  BO[N+]([O-])(O)OCC   reaction energy 39.6 kcal/mol  (addition)
  CC.O=[N+]([O-])OBO   reaction energy -41.9 kcal/mol